Calculated reactions and barriers (gas phase, no zero-point energy; products apart; machine-learned potential)

CC(S)(COC[SiH2:3][CH:4]=[S:5])[C:1]#[N:2]>>C[C@]1(S)COC[Si@@H:3]2[C@H:4](/[N:2]=[CH:1]/1)[S:5]2
broken Si3-H6; formed C1-H6, N2-C4, Si3-S5
activation energy 44.8 ± 0.8 kcal/mol, ΔE -11.8 ± 0.8 kcal/mol

CC(C#N)(COC[SiH2:2][CH:3]=[S:4])[SH:1]>>CC1(C#N)COC[SiH2:2][S:4][CH2:3][S:1]1
broken S1-H5, Si2-C3; formed S1-C3, Si2-S4, C3-H5
activation energy 48.9 ± 2.1 kcal/mol, ΔE -34.2 ± 0.8 kcal/mol

CC(COC[SiH2]C=S)([SH:1])[C:2]#[N:3]>>CC1(COC[SiH2]C=S)[S:1][C:2]1=[NH:3]
broken S1-H4; formed S1-C2, N3-H4
activation energy 68.5 ± 0.8 kcal/mol, ΔE 13.8 ± 0.8 kcal/mol

C[C:1](C#N)([SH:2])[CH2:3]OC[SiH2]C=S>>C[C:1](C#N)=[S:2].S=C[SiH2]CO[CH3:3]
broken C1-C3, S2-H4; formed C3-H4
activation energy 109.5 ± 0.8 kcal/mol, ΔE 24.2 ± 0.8 kcal/mol